Isomers by computed energy, kcal/mol (gas phase, electronic energies; best shapes found; machine-learned potential, ±0.7 kcal/mol)

C[C@H]1OCC=C(CN)[C@@H]1O < C/C=C(O)/C(=C\CO)CN < C[C@H]1OCC[C@]2(CN)O[C@H]12 < C=CC(O)/C(=C\CO)CN
0.0, 9.2, 10.9, 19.3

CC(Cl)C(=O)CCCl < C=C(OCCl)C(C)Cl < C/C=C(\CCl)OCCl
0.0, 19.2, 24.7